Loss of ethylene, calculated barrier and reaction energy (electronic energies, gas phase; products apart; closed-shell steps only; from a machine-learned potential, ±0.6 kcal/mol)

barrier, reaction energy in kcal/mol
CCC(O)C(=O)CF>>C=C.O/C=C(\O)CF  61.5  35.0
C=C[C@](C)(CCC)[C@H](C)[SiH3]>>C=C.C=C(CCC)C(C)[SiH3]  111.9  21.8
C#C[Si](Cl)(CC)CCC>>C=C.C=C=[Si](Cl)CCC  66.2  62.9
CCC(C)(N)CCCNC>>C=C.CNCCC[C-](C)[NH3+]  91.8  92.2
C=C(C#CPC)CC>>C=C.C=C=C=CPC  66.5  40.1
CC/C(=C\Br)C(O)CC>>C=C.CC/C(=C/O)CBr  62.5  23.8